Lowest calculated barriers found (electronic energies, gas phase; products apart; closed-shell steps only)

reaction, barrier, reaction energy (kcal/mol)
Cl/C=N\Cl>>Cl.[C-]#[N+]Cl  56.6 ± 0.3  32.1 ± 0.3
COC1(OC=O)[C@H](C)[C@H]1C>>C/C=C(/OC)C(C)OC=O  50.5 ± 0.4  -8.9 ± 0.4
COC1(OC=O)[C@H](C)[C@H]1C>>COC=O.C[C@H]1C(=O)[C@@H]1C  58.0 ± 0.4  18.9 ± 0.4
COC1(OC=O)[C@H](C)[C@H]1C>>CC1=C(OC=O)C1C.CO  86.5 ± 0.5  45.8 ± 0.4
N#C/C=C(O)/C=C/O>>N#C[C@H]1C(O)=C[C@@H]1O  39.3 ± 0.6  18.0 ± 0.6
N#C/C=C(O)/C=C/O>>N=C=CC(=O)/C=C/O  45.8 ± 0.6  17.1 ± 0.6
N#C/C=C(O)/C=C/O>>N=C=CC(O)=C=CO  110.5 ± 0.6  47.8 ± 0.6
N#C/C=C(O)/C=C/O>>N=C=C=C(O)/C=C/O  111.0 ± 0.6  38.6 ± 0.6